Lowest calculated barriers found (electronic energies, gas phase; relative to separate molecules; products apart, ions in contact; closed-shell steps only)

**C[C@@H]1C[C@@H](N)CCC1(C)C**

| product | barrier (kcal/mol) | reaction energy (kcal/mol) | kind |
|---|---|---|---|
| CC1C=CCCC1(C)C.N | 77 ± 1 | 14 ± 1 | loss of ammonia |
| CC(C)C(C)(C)CCC=N | 104 ± 1 | 18 ± 1 |  |

---

**C=c1onc/c1=C\C.O/N=c1\ccnns1**

| product | barrier (kcal/mol) | reaction energy (kcal/mol) | kind |
|---|---|---|---|
| Cc1oncc1[C@@H](C)[C@@H]1C=C(N=O)SN=N1 | 24 ± 1 | -25 ± 1 | addition |
| C=CC1=C[N-]OC1=C.O/[NH+]=c1\ccnns1 | 31 ± 2 | 20 ± 2 | hydrogen transfer between molecules |
| C=CC1=C[N-]OC1=C.O/N=C1\CC=NN=[S+]1 | 34 ± 1 | 21 ± 2 | hydrogen transfer between molecules |

---

**BN(N)/C=N/C.PN1CC1N=S**

| product | barrier (kcal/mol) | reaction energy (kcal/mol) | kind |
|---|---|---|---|
| BN(N)C(NC)S/N=C/CN=P | 24 ± 2 | -40 ± 2 |  |

---

**C=C=NNBC.O=C1C2CN12**

| product | barrier (kcal/mol) | reaction energy (kcal/mol) | kind |
|---|---|---|---|
| CBN[N+]#CCC1CN=C1[O-] | 12 ± 1 | 2 ± 2 |  |

---

**C=C(CSC)OC**

| product | barrier (kcal/mol) | reaction energy (kcal/mol) | kind |
|---|---|---|---|
| C=C(C)OC.C=S | 45 ± 1 | 25 ± 1 |  |
| CCC(=O)CSC | 76 ± 1 | -22 ± 1 | [1,3] shift of a group |
| C=C=CSC.CO | 80 ± 1 | 33 ± 1 | loss of methanol |
| C#CCSC.CO | 82 ± 1 | 36 ± 1 | loss of methanol |
| C=CCSC.C=O | 86 ± 2 | 16 ± 1 | loss of formaldehyde |
| C[OH+][C-]1CCSC1 | 91 ± 1 | 59 ± 1 |  |

---

**N#CC1OCO/C1=N/O**

| product | barrier (kcal/mol) | reaction energy (kcal/mol) | kind |
|---|---|---|---|
| N=C1ON=C2OCOC12 | 68 ± 1 | 9 ± 1 |  |

---

**C1OC12CP2.O=C=NC(S)S**

| product | barrier (kcal/mol) | reaction energy (kcal/mol) | kind |
|---|---|---|---|
| O=CN(C(S)S)P1CC12CO2 | 50 ± 1 | -18 ± 1 | addition |

---

**CC1CNSC(=N)N1**

| product | barrier (kcal/mol) | reaction energy (kcal/mol) | kind |
|---|---|---|---|
| CC(C[NH2+][S-])N=C=N | 45 ± 1 | 24 ± 1 |  |
| CC1CNSC(N)=N1 | 46 ± 1 | -5 ± 1 | [1,3] hydrogen shift |
| CC(CNS)N=C=N | 61 ± 1 | 16 ± 1 |  |
| C=CCNSC(=N)N | 66 ± 1 | 11 ± 1 |  |
| CC(C=N)NC(N)=S | 71 ± 1 | -16 ± 1 |  |
| C/C=N\C(=N)SNC | 107 ± 1 | 15 ± 1 |  |